Loss of methylamine, calculated barrier and reaction energy (gas phase, no zero-point energy; products apart; closed-shell steps only)

(barrier, reaction energy; kcal/mol)
CN[C@@H](C)[C@H](S)NC → C=CC(S)NC.CN: 75.5 ± 0.6, 22.5 ± 0.6
CNN(S)CSC(C)=C=N → CC(=C=N)S/C=N/S.CN: 64.9 ± 0.7, -7.7 ± 0.7
CNC1CCN1 → C1=CNC1.CN: 76.5 ± 0.4, 29.1 ± 0.4
CCNNC → CC=N.CN: 66.1 ± 2.0, -9.0 ± 0.4
C[C@@H](N)[C@@](O)(Cl)[C@H](N)CN → CN.C[C@@H](N)[C@@](O)(Cl)C=N: 113.3 ± 0.7, 26.1 ± 0.7
CNC(C)(N)C(C)=N → CC(=N)C(C)=N.CN: 49.8 ± 0.6, 13.1 ± 0.6
CCC(=N)C(CN)NC → CCC(=N)/C=N/C.CN: 99.1 ± 0.6, 16.7 ± 0.6